Loss of acetylene, calculated (gas phase, no zero-point energy; products apart; closed-shell steps only; ±0.7 kcal/mol)

barrier, reaction energy in kcal/mol
CN(C)/C=C\P → C#C.CN(C)P: 66, 35
C=CC(C#N)(C=C)C(C)Cl → C#C.C/C=C(\C#N)C(C)Cl: 68, 31
C=CC(C=C)OC(C)=N → C#C.C/C=C/OC(C)=N: 72, 36
C=CC/C=C/P → C#C.C=CCP: 73, 39
C=CO[C@@]1(Cl)C[C@@H](C)C1=C → C#C.C=C1[C@H](C)C[C@@]1(O)Cl: 82, 29
C=C[C@@H](C)[C@@](C)(CN)NS → C#C.CCC(C)(CN)NS: 112, 37